Isomers by computed energy, kcal/mol (electronic energies, gas phase; best shapes found; ±0.6 kcal/mol)

isomer,energy
CC(C)=C=N/C(C)=C\N,0
C=C(CN)N=C=C(C)C,10
C=C1C[NH2+]C(=C(C)C)[N-]1,21